Calculated reaction energies (gas phase, no zero-point energy; products apart)

Reactant: C[C@H]1CN([C@@](C)(Br)C(=O)O)O1
Product: C=NC(C)(Br)C(=O)O.CC=O
Reaction energy: -101 ± 3 kJ/mol

Reactant: C[C@H]1CN([C@@](C)(Br)C(=O)O)O1
Product: C/C(=N\OC(C)CBr)C(=O)O
Reaction energy: -63 ± 3 kJ/mol

Reactant: C[C@H]1CN([C@@](C)(Br)C(=O)O)O1
Product: C/C(Br)=N\CC(C)OC(=O)O
Reaction energy: -203 ± 3 kJ/mol

Reactant: C[C@H]1CN([C@@](C)(Br)C(=O)O)O1
Product: C=CCN(O)C(C)(Br)C(=O)O
Reaction energy: +3 ± 3 kJ/mol

Reactant: COC(O)C(=O)C=O
Product: COC=O.O=C=CO
Reaction energy: +89 ± 1 kJ/mol

Reactant: COC(O)C(=O)C=O
Product: C=O.O=C/C(O)=C\O
Reaction energy: +65 ± 1 kJ/mol

Reactant: COC(O)C(=O)C=O
Product: CO.O=CC(=O)C=O
Reaction energy: +92 ± 1 kJ/mol

Reactant: COC(O)C(=O)C=O
Product: CO[C@H]1O[C@@H](O)C1=O
Reaction energy: +55 ± 1 kJ/mol

Reactant: COC(O)C(=O)C=O
Product: COC(=O)/C(O)=C\O
Reaction energy: -84 ± 1 kJ/mol

Reactant: COC(O)C(=O)C=O
Product: COC(O)[C]O.[C-]#[O+]
Reaction energy: +211 ± 1 kJ/mol

Reactant: COC(O)C(=O)C=O
Product: CO/C(O)=C(\O)C=O
Reaction energy: -33 ± 1 kJ/mol

Reactant: COC(O)C(=O)C=O
Product: C.O=CC(=O)C(=O)O
Reaction energy: -36 ± 1 kJ/mol